Computed activation energies (electronic energies, gas phase; ±2 kJ/mol)

From BrC1NN2NN=C12

| product | barrier (kJ/mol) |
|---|---|
| N=NC1=NNC1Br | 34 |
| N#CC(Br)NN=N | 129 |